Calculated reaction energies (gas phase, no zero-point energy; reactants and products apart; ±0.6 kcal/mol)

N#C/C=C\C#N.[N-]=[N+]=N
* N#C[C@@H]1N=NN[C@@H]1C#N, ΔE = -15.1 kcal/mol
* N#C/C=C\C(=N)N=[N+]=[N-], ΔE = -11.8 kcal/mol
* N#C/C=C\c1nn[nH]n1, ΔE = -28.3 kcal/mol
* N#CCC(C#N)N=[N+]=[N-], ΔE = -13.9 kcal/mol
* N#C[C@@H]1N[C@@H]1C#N.N#N, ΔE = -49.8 kcal/mol

C/C=N\CN=N.CPC1=C(C)S1
* CP[C@@]1([C@@H](C)/N=C/N=N)S[C@H]1C, ΔE = -51.8 kcal/mol